Computed activation energies (gas phase, electronic energies; closed-shell steps only; ±0.7 kcal/mol)

{"reactant": "CC(C)C(C)OC=N", "reactions_kcal_mol": [{"product": "C=CC(C)C.NC=O", "barrier": 49.3}, {"product": "CC=C(C)C.NC=O", "barrier": 49.8}, {"product": "CC(C)C(C)NC=O", "barrier": 53.7, "type": "[1,3] shift of a group"}, {"product": "C=CC(C)C.N=CO", "barrier": 63.7}, {"product": "CC(C)C(C)O.[C-]#[NH+]", "barrier": 78.1}, {"product": "CCC(C)C.N=C=O", "barrier": 84.0, "type": "loss of isocyanic acid"}, {"product": "CC(=O)C(C)C.[CH]N", "barrier": 91.4}]}

{"reactant": "CC(=O)C1=CCNCO1", "reactions_kcal_mol": [{"product": "C=CC(=O)C(C)=O.C=N", "barrier": 37.9, "type": "retro-[4+2] cycloaddition"}, {"product": "C=NCCC(=O)C(C)=O", "barrier": 52.5}, {"product": "C=CC(OC=N)C(C)=O", "barrier": 80.3}, {"product": "CC(=O)/C=C\\CNC=O", "barrier": 82.2}]}

{"reactant": "BCN(C)C(O)CF", "reactions_kcal_mol": [{"product": "BCNC.O=CCF", "barrier": 38.8}, {"product": "BC[NH+](C)C(O)[CH-]F", "barrier": 70.3, "type": "[1,3] hydrogen shift"}]}

{"reactant": "C[C@@H]1C[C@](C)(N)CC=C1[SiH3]", "reactions_kcal_mol": [{"product": "C=C[C@@H]([SiH3])[C@H](C)CC(C)=N", "barrier": 56.8}, {"product": "C=C[C@H]([SiH3])[C@H](C)CC(=C)N", "barrier": 70.6}, {"product": "C=C1CC=C([SiH3])C(C)C1.N", "barrier": 73.7, "type": "loss of ammonia"}, {"product": "C[C@@H]1C[C@@]2(C)C[C@H](N2)[C@H]1[SiH3]", "barrier": 74.9}, {"product": "C/C=C(/[SiH3])C(C)CC(C)=N", "barrier": 101.0}, {"product": "C=C(N)C/C=C(/[SiH3])C(C)C", "barrier": 104.4}]}

{"reactant": "C/C=C(CCC)/C(O)=C/NN", "reactions_kcal_mol": [{"product": "C/C=C(\\CCC)C(=O)C=N.N", "barrier": 30.6, "type": "loss of ammonia"}, {"product": "CCC/C(CC)=C([O-])\\C=[NH+]/N", "barrier": 44.3, "type": "[1,4] hydrogen shift"}, {"product": "CC/C=C(CC)\\C(O)=C\\NN", "barrier": 87.2, "type": "[1,3] hydrogen shift"}]}

{"reactant": "CC1NC(=C=N)CC(=S)O1", "reactions_kcal_mol": [{"product": "C=CNC(=C=N)CC(=O)S", "barrier": 33.5}, {"product": "C=COC(=S)CC(=N)C=N", "barrier": 62.2}]}